Computed activation energies (gas phase, electronic energies; relative to the pair in contact; closed-shell steps only; ±4 kJ/mol)

From C[C+](C)C.O=CCOC(F)(F)F
→ COC(COC(F)(F)F)[C+](C)C: barrier 491 kJ/mol